[4+2] cycloaddition, calculated (gas phase, no zero-point energy; relative to separate molecules; machine-learned potential, ±0.7 kcal/mol)

barrier in kcal/mol
C#N.C=C/C=C\Cl | ClC1C=CCC=N1 | 33.5
C/C=C/C(F)(F)F.c1ccncc1 | C[C@@H]1[C@H]2C=C[C@H](N=C2)[C@H]1C(F)(F)F | 30.2
C=C(C)CCl.C=CC(=C)C | CC1=CCC(C)(CCl)CC1 | 24.1
C=C(C)CCl.C=CC(=C)C | CC1=CCCC(C)(CCl)C1 | 23.9
C#N.C=C/C=C\[SiH3] | [SiH3]C1C=CCC=N1 | 30.8
C=C/C=C/CC.c1c[nH]cn1 | CC[C@@H]1C=CC[C@H]2N=CN[C@@H]12 | 32.4